Calculated start, saddle point and product (gas phase, no zero-point energy; ±0.6 kcal/mol)

CCCC([SiH3])(OC)OC → CCCC(OC)[SiH2]OC

Reactant (Å):
C 0.639 0.342 0.072
O 0.395 -1.043 0.192
C 1.556 -1.851 0.133
O 1.254 0.646 -1.171
C 0.478 0.372 -2.327
C -0.714 1.048 0.264
Si 1.886 1.039 1.347
C -1.970 0.283 -0.172
C -2.566 -0.569 0.941
H 1.216 -2.882 0.166
H 2.213 -1.668 0.987
H 2.115 -1.677 -0.787
H 0.122 -0.659 -2.325
H -0.376 1.046 -2.404
H 1.134 0.527 -3.179
H -0.632 2.002 -0.260
H -0.825 1.297 1.324
H 3.284 0.727 0.998
H 1.564 0.469 2.672
H 1.703 2.502 1.387
H -1.750 -0.349 -1.030
H -2.715 1.011 -0.503
H -2.846 0.053 1.793
H -3.461 -1.087 0.599
H -1.848 -1.312 1.281

Transition state (Å), 37.8 kcal/mol above it:
C 0.518 0.874 -0.026
O 0.886 -0.898 1.432
C 1.580 -1.940 0.802
O 1.110 0.615 -1.147
C 0.468 0.683 -2.440
C -0.923 1.277 0.002
Si 1.577 0.750 1.561
C -1.978 0.258 -0.465
C -2.129 -0.948 0.450
H 1.075 -2.886 1.008
H 2.610 -2.012 1.162
H 1.621 -1.809 -0.289
H 0.093 -0.302 -2.695
H -0.334 1.414 -2.443
H 1.252 0.977 -3.127
H -1.000 2.187 -0.602
H -1.143 1.567 1.030
H 2.985 0.260 1.544
H 0.843 0.987 2.827
H 1.949 2.240 1.339
H -1.771 -0.076 -1.481
H -2.924 0.799 -0.513
H -2.354 -0.635 1.469
H -2.944 -1.580 0.100
H -1.216 -1.533 0.496

Product (Å), at -34.3 kcal/mol:
C 0.635 0.976 0.016
O 0.912 -1.697 1.286
C 1.410 -2.565 0.278
O 0.894 0.242 -1.184
C 0.807 1.023 -2.357
C -0.798 1.507 0.108
Si 1.332 -0.123 1.383
C -1.906 0.478 -0.105
C -2.210 -0.381 1.117
H 1.247 -3.588 0.609
H 2.479 -2.410 0.120
H 0.889 -2.394 -0.663
H 1.142 0.398 -3.181
H -0.218 1.347 -2.553
H 1.450 1.906 -2.288
H -0.915 2.309 -0.626
H -0.916 1.983 1.086
H 2.805 -0.011 1.276
H 0.864 0.361 2.694
H 1.296 1.861 0.030
H -1.641 -0.161 -0.950
H -2.814 1.011 -0.393
H -2.474 0.247 1.970
H -3.051 -1.045 0.921
H -1.364 -1.004 1.400

Changing bonds at start, saddle and product (Å; atoms numbered as listed): C1–O2 1.41, 2.32, 2.97; Si7–H20 1.48, 1.55, 2.40; C1–H20 2.74, 2.40, 1.10; O2–Si7 2.81, 1.79, 1.63